Isomers, calculated energies in kcal/mol (gas phase, electronic energies; best shapes found; ±0.5 kcal/mol)

O=C=N/C=C\N=O < N#C/C=C\ON=O < N#C/C=C\[N+](=O)[O-] < N#CC1C=[N+]([O-])O1 < N#CC=C=[N+]([O-])O
0, 16, 24, 45, 60

BC1=C(CC)SC1(F)F < B/C(=C1\SC1C)C(F)F ≈ BC(C(=S)CC)=C(F)F
0, 5, 5

C/C=C(\C#N)c1ccccc1 < C=CC(C#N)c1ccccc1 < N#C[C@@H]1[C@H]2C[C@H]3C=C[C@]12C=C3
0, 8, 71

C=CC(=O)CO/C(=C/O)OC < C=C=C1COC(CO)(OC)O1 < C=C=C(O)CO/C(=C/O)OC
0, 3, 24